Isomers by computed energy, kcal/mol (gas phase, no zero-point energy; best shapes found; machine-learned potential, ±0.5 kcal/mol)

CCO/C(C(N)=O)=C(/C)F  0.0
CCO/C(C(=N)O)=C(/C)F  13.4
C=C(F)/C(OCC)=C(/N)O  21.3

CC/C(C)=C\C(=O)F  0.0
C=C(C)C(C)C(=O)F  3.4
CC1=C[C@](O)(F)[C@@H]1C  26.6

c1cocn1  0.0
C=C=NC=O  25.6
[C]1COC=N1  65.8

CC1(F)CCCC1  0.0
C=CCC(C)(C)F  15.1
CC(C)(F)C1CC1  22.0